Computed activation energies (gas phase, electronic energies; closed-shell steps only; ±0.6 kcal/mol)

reaction, barrier (kcal/mol)
C=NC(Br)(C=S)C(C)C>>Br.C=NC(C=S)=C(C)C,33.6
C=NC(Br)(C=S)C(C)C>>Br.C=NC(=C=S)C(C)C,40.8
C=NC(Br)(C=S)C(C)C>>C/N=C(\Br)C=S.C=CC,52.3
C=NC(Br)(C=S)C(C)C>>C=N[C@@](C)(C=S)[C@H](C)Br,59.5
C=C[C@@H](COC)C[C@@H](C=C)CC(=O)O>>C=C[C@@H](COC)C[C@H]1CCOC(=O)C1,75.1
C=C[C@@H](COC)C[C@@H](C=C)CC(=O)O>>C=C[C@@H](COC)CC1=CCO[C@@H](O)C1,90.2
C#C[C@@H](C=C)C[C@@H](C=C)OC(C)=O>>C=CC1=C=C[C@@](C)(O)O[C@H](C=C)C1,57.6
C#C[C@@H](C=C)C[C@@H](C=C)OC(C)=O>>C#C[C@@H](C=C)CC1=CC[C@](C)(O)O1,76.6